Lowest calculated barriers found (gas phase, no zero-point energy; reactants and products apart; closed-shell steps only)

Start: Clc1ccc(C2C=CC=C2)cc1

| product | reaction energy (kJ/mol) | barrier (kJ/mol) |
|---|---|---|
| Clc1ccc(C2=CC=CC2)cc1 | -23 ± 4 | 114 ± 4 |
| ClC1=C[C@@H]2[C@@H]3C=C[C@H]4[C@@H]3[C@@]24C=C1 | 247 ± 4 | 283 ± 4 |

Start: CC(=O)[SiH](C)C(=N)F

| product | reaction energy (kJ/mol) | barrier (kJ/mol) |
|---|---|---|
| CC(=O)[SiH](C)F.[C-]#[NH+] | -58 ± 2 | 108 ± 3 |
| CC(=O)[Si](C)=C=N.F | 168 ± 2 | 246 ± 2 |
| C/C(O)=[Si](\C)C(=N)F | 94 ± 2 | 252 ± 2 |

Start: O.[N-]=[N+]=NC(=O)C[N+](=O)[O-]

| product | reaction energy (kJ/mol) | barrier (kJ/mol) |
|---|---|---|
| O=[N+]([O-])C/C(O)=N/N=N\O | 99 ± 3 | 168 ± 3 |

Start: C=C([C@@H](N)O)[C@@H](C)CC

| product | reaction energy (kJ/mol) | barrier (kJ/mol) |
|---|---|---|
| C=C(C=O)C(C)CC.N | 25 ± 3 | 173 ± 3 |
| C=C(C=N)C(C)CC.O | 51 ± 3 | 217 ± 3 |
| CC[C@H](C)[C@]1(C)N[C@H]1O | 47 ± 3 | 304 ± 3 |
| C=CC(=C)C(N)O.CC | 91 ± 3 | 341 ± 9 |
| C[C@H]1CCC[C@H]1[C@@H](N)O | -62 ± 3 | 442 ± 3 |

Start: [N-]=[N+]=NC(=O)Cc1ccco1

| product | reaction energy (kJ/mol) | barrier (kJ/mol) |
|---|---|---|
| c1coc(Cc2nnno2)c1 | 54 ± 3 | 76 ± 3 |
| N#N.O=C=NCc1ccco1 | -223 ± 3 | 112 ± 3 |
| O=C=Cc1ccco1.[N-]=[N+]=N | 133 ± 3 | 255 ± 3 |
| [N-]=[N+]=NC(=O)/C=C\C=C/C=O | 66 ± 3 | 281 ± 3 |

Start: BN1C=C(N)/C1=C(\C)SC

| product | reaction energy (kJ/mol) | barrier (kJ/mol) |
|---|---|---|
| B/N=C\C(N)=C=C(C)SC | -6 ± 3 | 160 ± 3 |
| BN1CC(N)=C1[C-](C)[S+]=C | 92 ± 3 | 283 ± 3 |
| CSC1(C)BN2CC(N)=C21 | 91 ± 3 | 304 ± 3 |
| BN(C=C=N)/C=C(/C)SC | 5 ± 3 | 404 ± 3 |

Start: OCc1cnn[nH]1

| product | reaction energy (kJ/mol) | barrier (kJ/mol) |
|---|---|---|
| OCc1cn[nH]n1 | -16 ± 2 | 211 ± 2 |
| C=C1C=NN=N1.O | 134 ± 2 | 224 ± 2 |
| OCC1C=NN=N1 | 99 ± 2 | 240 ± 2 |
| C=O.c1c[nH]nn1 | 85 ± 2 | 378 ± 2 |

Start: C#C[C@@](C)(N)[C@@H](C)NN

| product | reaction energy (kJ/mol) | barrier (kJ/mol) |
|---|---|---|
| C/C=N\N.C=C=C(C)N | 36 ± 3 | 189 ± 3 |
| C=C=C(C)N.C=CNN | 73 ± 3 | 261 ± 3 |
| C#CC(C)(N)C=C.NN | 95 ± 3 | 287 ± 3 |
| C#CC(C)([NH3+])[C-](C)NN | 278 ± 3 | 296 ± 3 |

Start: C=CCC(=O)N=[N+]=[N-].c1c[nH]cn1

| product | reaction energy (kJ/mol) | barrier (kJ/mol) |
|---|---|---|
| C=CCC(=O)N1N=N[C@@H]2N=CN[C@@H]21 | -52 ± 4 | 133 ± 4 |

Start: CCOC(=N)P(C)CN

| product | reaction energy (kJ/mol) | barrier (kJ/mol) |
|---|---|---|
| CCOC1(N)NCP1C | 50 ± 3 | 254 ± 3 |
| CCOP(C)CN.[C-]#[NH+] | 92 ± 3 | 288 ± 3 |
| C=C.CP(CN)C(=N)O | 77 ± 3 | 299 ± 3 |
| C=N.CCOC(=N)PC | 106 ± 3 | 371 ± 3 |

Start: C[C@@H](N=S)C(=N)[C@H]1CC1(C)C

| product | reaction energy (kJ/mol) | barrier (kJ/mol) |
|---|---|---|
| C=C(C)C/C=C(\N)C(C)N=S | -13 ± 9 | 154 ± 9 |
| CC1=NSN[C@H]1[C@H]1CC1(C)C | -104 ± 9 | 215 ± 9 |
| CC(C#N)N=S.CC1(C)CC1 | 59 ± 9 | 454 ± 9 |

Start: CON/C(=N\CCl)SCSN

| product | reaction energy (kJ/mol) | barrier (kJ/mol) |
|---|---|---|
| C=O.N=C(NCCl)SCSN | -121 ± 3 | 168 ± 3 |